[1,3] hydrogen shift, calculated (gas phase, electronic energies; closed-shell steps only; from a machine-learned potential)

(barrier, reaction energy; kcal/mol)
[SiH3]C[S-]>>[SiH2-]CS  32.4 ± 0.2  20.4 ± 0.2
C/C(N)=C(/C)[SiH3]>>C=C([NH3+])[C-](C)[SiH3]  76.9 ± 0.4  61.3 ± 0.4
C=N[C@H](C)[C@](C)(O)C(=C)N>>[CH-]=C([NH3+])[C@@](C)(O)[C@@H](C)N=C  72.4 ± 0.7  63.5 ± 0.7
COP1CC(C)C=C(S)O1>>COP1CC(C)CC(=S)O1  49.2 ± 0.7  -10.4 ± 0.7
CC(=O)C[S-]>>C/C(O)=C\[S-]  67.1 ± 0.4  11.1 ± 0.4
CN(CN)C(S)=C=S>>C[NH+](CN)C([S-])=C=S  27.0 ± 0.6  11.4 ± 0.6
NCCC(=O)CC=S>>NCCC(=O)/C=C/S  55.9 ± 0.6  -1.6 ± 0.6
C[C@H](Cl)[C@@H](N)CC(C)(C)F>>C[C-](Cl)C([NH3+])CC(C)(C)F  68.2 ± 0.7  59.3 ± 0.7
C[C@H]1C(=C=C=O)N[C@H]1C>>C[C@H]1C(C=C=O)=N[C@H]1C  53.1 ± 0.6  -6.0 ± 0.6
O=CC[S-]>>O=[C-]CS  43.4 ± 0.3  40.7 ± 0.3
C=C1NC(=O)C(C)(OC)O1>>COC1(C)OC(C)=NC1=O  68.8 ± 0.7  -3.7 ± 0.7
C=CC(N)/C=C/CC=S>>C=[C-]C([NH3+])/C=C/CC=S  72.5 ± 0.6  69.3 ± 0.6
CS(=O)(=O)C[S-]>>CS(=O)(O)=C[S-]  68.4 ± 0.4  48.6 ± 0.4
[SiH3]/C(CP)=C(\S)Cl>>[SiH3]C(CP)C(=S)Cl  51.4 ± 0.5  -2.8 ± 0.5
[S-]CCCl>>SC[CH-]Cl  49.5 ± 0.3  45.9 ± 0.3